Substituent effects on [R]C(O)(O)CC#N (loss of water), calculated (gas phase, electronic energies; products apart; lowest routes found; from a machine-learned potential, ±0.6 kcal/mol)

R = dimethylphosphino: CP(C)C(O)(O)CC#N → CP(C)C(=O)CC#N.O

barrier, reaction energy (kcal/mol)
- methylthio  44  1
- cyclopropyl  44  8
- dimethylphosphino  45  9
- 4-pyridyl  46  9
- 4-fluorophenyl  46  9
- chloromethyl  47  13
- H  48  14